Easiest reactions found, calculated (gas phase, electronic energies; reactants and products apart; closed-shell steps only; machine-learned potential)

product, barrier, reaction energy (kcal/mol)

C#CC(C)C/C=C/OC
C=CC(C=C=CC)OC	39 ± 1	+3 ± 1  ([3,3] sigmatropic shift)
C#C[C@H](C)C[C@H](C)C=O	76 ± 1	-19 ± 1  ([1,3] shift of a group)
C#C.C=CC/C=C/OC	109 ± 1	+29 ± 1  (loss of acetylene)

---

C=CC1CB1N.OP1CCCN1
C=CCCB(N)C1CCP(O)N1	34 ± 1	-43 ± 1
C[C@H]([C@@H]1CB1N)N1CCCP1O	57 ± 1	-21 ± 1  (addition)

---

C#CC1(F)CC1.C/N=C/C1=CC1
C=NC(C(=C)C1(F)CC1)C1=CC1	35 ± 1	-34 ± 1  (addition)

---

CCN/C=C(\O)C(C)C
CC/N=C/C(O)C(C)C	62 ± 1	-1 ± 1
C.C=N/C=C(\O)C(C)C	89 ± 2	+12 ± 1  (loss of methane)
CCC.CCNC=C=O	96 ± 1	+29 ± 1

---

CC1=NC[SiH2]C1
C=C(C)/N=C\[SiH3]	73 ± 1	+28 ± 1
CC1=[NH+]C[SiH-]C1	74 ± 1	+36 ± 1  (hydrogen shift)
C[C@H]1[C@@H]2[SiH2]CN12	77 ± 2	+39 ± 1
CC1=C[SiH2]CN1	78 ± 1	+2 ± 1
C=N/C(C)=C\[SiH3]	85 ± 1	+25 ± 1
C/N=C(/C)C=[SiH2]	86 ± 1	+40 ± 1
C=C1C[SiH2]C=N1.[H][H]	88 ± 1	+38 ± 1  (loss of hydrogen)
C=C=NC[SiH2]C	89 ± 1	+25 ± 1

---

C=C1CCCCC(CNC)O1
CNC/C=C\CCCC(C)=O	60 ± 1	0 ± 1
C=CCC(CNC)OC(=C)C	72 ± 1	+19 ± 1
CNC[C@H]1C[C@@H](C)CC[C]O1	141 ± 1	+48 ± 1

---

CCC1(CO)CO1
CCC(C=O)CO	57 ± 2	-18 ± 1
CC/C(=C\O)CO	63 ± 1	-11 ± 1
CC=C(CO)CO	63 ± 1	-7 ± 1
CC/C(=C/O)CO	65 ± 1	-9 ± 1
C=C(C)CO.C=O	82 ± 1	+12 ± 1  (loss of formaldehyde)
C=C(CC)OCO	84 ± 1	-9 ± 1
C=O.CCC1CO1	92 ± 1	+24 ± 1  (loss of formaldehyde)

---

C=C=N/C(N)=N\C(C)=O
C=C1N=C(N)N=C(C)O1	4 ± 1	-22 ± 1  (ring closure (ring of 6))
C#C/N=C(N)\N=C(\C)O	27 ± 1	+12 ± 1  ([1,7] hydrogen shift)
C=C=NC(=N)NC(C)=O	42 ± 1	-3 ± 1  ([1,3] hydrogen shift)
CC#N.CC(=O)N=C=N	43 ± 1	-4 ± 1
C=C(C)/N=C(/N)N=C=O	46 ± 1	-19 ± 1  ([1,5] shift of a group)

---

SC1=C2CC2=C=C1Br
C=C1C#CC(Br)=C1S	11 ± 1	-28 ± 1  (ring opening)
SC1=C=C(Br)C2=C1C2	55 ± 1	+2 ± 1  ([1,5] shift of a group)

---

C=C(C=O)NC.COC1CN1F
CN[C@]1(C=O)CC[C@H](OC)N1F	49 ± 2	-40 ± 1

---

C/C(=N\C=S)C1(N)CO1
C=C(/N=C\S)C1(N)CO1	29 ± 1	+5 ± 1  ([1,5] hydrogen shift)
C/C(=N\C=S)C(N)C=O	36 ± 1	-15 ± 1
CC1=C(N)COSC=N1	52 ± 2	-2 ± 1  ([1,5] shift of a group)
C/C(=N\C=S)C(=N)CO	57 ± 1	-15 ± 1

---

CC(C)C(C)N(C)CF
C=CC(C)C.CNCF	76 ± 1	+19 ± 1
CC=C(C)C.CNCF	80 ± 1	+16 ± 1
C/N=C(\C)C(C)C.CF	92 ± 2	+18 ± 1  (loss of fluoromethane)
C=CC.CCN(C)CF	117 ± 1	+24 ± 1  (loss of propene)